[1,3] hydrogen shift, calculated barrier (gas phase, no zero-point energy; closed-shell steps only; ±3 kJ/mol)

(barrier; kJ/mol)
CNC(=O)C[Si](C)(C)C → CN/C(O)=C/[Si](C)(C)C: 254
N/C(O)=C(\Br)C#CF → [NH3+]/C([O-])=C(\Br)C#CF: 180
C=CC1NC(=O)NC1=O → C=CC1NC(=O)N=C1O: 240
O=C1NC(=O)C(C(F)F)N1 → O=C1N=C(O)NC1C(F)F: 229
CNC(=O)CC(C)=O → CNC(=O)/C=C(/C)O: 282
CNC(=O)COC(C)=O → C=C(O)OCC(=O)NC: 313
CSCNC(C)=O → C=C(O)NCSC: 280
C=C(C)N/C(N)=C(\C)N → CC(C)=N/C(N)=C(\C)N: 243
CNC(=O)CCN → C/N=C(/O)CCN: 202
CNC(=O)CC(N)=O → CNC(=O)/C=C(\N)O: 243
C=C(C)CC(=O)NCC → C=C(C)C/C(O)=N\CC: 199
CNC(=O)C[N+](=O)[O-] → C/N=C(/O)C[N+](=O)[O-]: 211
CCC1NC(=O)NC1=O → CCC1NC(O)=NC1=O: 233
COc1cc(=O)[nH]c(=O)[nH]1 → COc1cc(O)nc(=O)[nH]1: 182
O=C(O)c1cc(=O)[nH]c(=O)[nH]1 → O=C(O)c1cc(=O)[nH]c(O)n1: 202
CC1=C(O)NCCC1C → C[C@H]1C(=O)NCC[C@H]1C: 214
CNC(=O)CP(C)C → C/N=C(/O)CP(C)C: 191
NC1NC(=O)NC1=O → Nc1[nH]c(=O)[nH]c1O: 343
CSCC(=O)NCN(C)C → CSC/C([O-])=N/C[NH+](C)C: 178
O=C(CC(F)F)NCC1CCC1 → O/C(CC(F)F)=N/CC1CCC1: 207
COCNC(=O)CN[N+](=O)[O-] → COCNC(=O)C/N=[N+](\[O-])O: 179
CC(C)CNC(=O)COS(C)(=O)=O → CC(C)CN/C(O)=C\OS(C)(=O)=O: 256
CCNC(=O)CC#N → CC[NH2+]/C([O-])=C\C#N: 296
CC1=NCNC(C)=C1C → C=C1NCNC(C)=C1C: 268
CC(=O)NCP(C)C → C=C(O)NCP(C)C: 281